[R]C(O)(CCOC)OC (loss of methanol): computed barriers for 7 substituents R (electronic energies, gas phase; products apart; lowest routes found)

R = ethynyl: C#CC(O)(CCOC)OC → C#CC(=O)CCOC.CO

barrier, reaction energy (kJ/mol)
4-cyanophenyl: 186 ± 5, 40 ± 5
tert-butyl: 190 ± 2, 25 ± 2
ethynyl: 190 ± 2, 40 ± 2
H: 192 ± 1, 64 ± 1
cyano: 187 ± 3, 57 ± 3
cyclobutyl: 198 ± 2, 53 ± 2
amino: 168 ± 3, -3 ± 3